Calculated reactions, lowest barriers found (gas phase, no zero-point energy; ±0.5 kcal/mol)

Start: C=C1SCCN1N
* CC1=[N+]([NH-])CCS1, energy change 10.8 kcal/mol   barrier 41.0 kcal/mol
* CC1=[N+](N)[CH-]CS1, energy change 33.7 kcal/mol   barrier 81.3 kcal/mol